Calculated barriers (gas phase, no zero-point energy; relative to separate molecules; ±3 kJ/mol)

Reactant: COC(=O)COC(=N)CSC
Product: C=C(N)OCC(=O)OC.C=S
Barrier: 213 kJ/mol

Reactant: COC(=O)COC(=N)CSC
Product: CO.CSCC1=NC(=O)CO1
Barrier: 237 kJ/mol

Reactant: COC(=O)COC(=N)CSC
Product: COC(=O)CO.CSCC#N
Barrier: 278 kJ/mol

Reactant: COC(=O)COC(=N)CSC
Product: COC(=O)COC#N.[CH2-][SH+]C
Barrier: 356 kJ/mol

Reactant: COC(=O)COC(=N)CSC
Product: COC(=O)COC#N.CSC
Barrier: 433 kJ/mol


Reactant: C/C=C(\N)C(C)(C=O)CC
Product: CC[C@]1(C)C(=N)[C@H](C)[C@@H]1O
Barrier: 214 kJ/mol

Reactant: C/C=C(\N)C(C)(C=O)CC
Product: C=C.CC/C(N)=C(/C)C=O
Barrier: 223 kJ/mol

Reactant: C/C=C(\N)C(C)(C=O)CC
Product: C/C=C1\N[C@H](O)[C@]1(C)CC
Barrier: 229 kJ/mol

Reactant: C/C=C(\N)C(C)(C=O)CC
Product: C/C=C(N)/C(C)=C\O.C=C
Barrier: 239 kJ/mol

Reactant: C/C=C(\N)C(C)(C=O)CC
Product: CC/C(C)=C\O.CC=C=N
Barrier: 250 kJ/mol

Reactant: C/C=C(\N)C(C)(C=O)CC
Product: C/C=C(C)\C(N)=C\C.C=O
Barrier: 317 kJ/mol

Reactant: C/C=C(\N)C(C)(C=O)CC
Product: CCC(=N)C(C)(C=O)CC
Barrier: 330 kJ/mol

Reactant: C/C=C(\N)C(C)(C=O)CC
Product: C=C(CC)/C(N)=C/C.C=O
Barrier: 330 kJ/mol


Reactant: OC#CC=S.OCCN=C=S
Product: O=C1SC(NCCO)=C1C=S
Barrier: 30 kJ/mol

Reactant: OC#CC=S.OCCN=C=S
Product: O=C=C(C=S)/C(S)=N\CCO
Barrier: 54 kJ/mol

Reactant: OC#CC=S.OCCN=C=S
Product: OCC/N=C1\SC=C=C(O)S1
Barrier: 86 kJ/mol

Reactant: OC#CC=S.OCCN=C=S
Product: OC#CCSC(=S)/N=C/CO
Barrier: 142 kJ/mol